[1,3] hydrogen shift: 6 computed examples (electronic energies, gas phase; closed-shell steps only)

reaction energy, barrier in kJ/mol
COC(=O)/C(O)=N\N1CC1>>COC(=O)C(=O)NN1CC1  -41 ± 3  157 ± 3
C=C[C@H](C)CN(C=O)[C@H](C)S>>C=CC(C)C[NH+](C=O)C(C)[S-]  162 ± 3  192 ± 3
C=CCNC(C)=S>>C=CCNC(=C)S  77 ± 2  250 ± 2
CC(=O)C=C1CC1>>C=C(O)C=C1CC1  44 ± 1  284 ± 1
C=CCNOC(C)=O>>C=CCNOC(=C)O  108 ± 2  322 ± 2
O=C1CC(O)N=N1>>OC1=CC(O)N=N1  46 ± 2  340 ± 2